[R]C=CC=C with hydrogen cyanide ([4+2] cycloaddition): calculated barriers for 5 substituents R (gas phase, electronic energies; relative to separate molecules; lowest routes found)

R = aminomethyl: C#N.C=C/C=C/CN → NCC1C=CCC=N1

| R | barrier (kcal/mol) | reaction energy (kcal/mol) |
|---|---|---|
| aminomethyl | 25.4 ± 0.6 | -24.9 ± 0.6 |
| propynyl | 28.3 ± 0.7 | -17.1 ± 0.6 |
| 4-methoxyphenyl | 26.9 ± 1.0 | -19.0 ± 1.0 |
| chloro | 27.8 ± 0.5 | -24.1 ± 0.5 |
| H | 28.0 ± 0.5 | -23.5 ± 0.4 |